Lowest calculated barriers found (electronic energies, gas phase; reactants and products apart; closed-shell steps only; machine-learned potential)

Reactions of CCC(C)=C=O
- CC1(C=O)CC1: activation energy 61.3 ± 2.0 kcal/mol; energy change +2.0 ± 0.2 kcal/mol
- C/C=C(\C)C=O: activation energy 66.3 ± 0.3 kcal/mol; energy change -6.8 ± 0.2 kcal/mol
- C=C.CC#CO: activation energy 71.1 ± 0.2 kcal/mol; energy change +55.4 ± 0.2 kcal/mol
- C=C(C=O)CC: activation energy 71.2 ± 0.3 kcal/mol; energy change -3.8 ± 0.2 kcal/mol
- CC1=C(O)CC1: activation energy 84.9 ± 0.3 kcal/mol; energy change +10.3 ± 0.2 kcal/mol
- CCC1=C(O)C1: activation energy 96.1 ± 0.4 kcal/mol; energy change +39.5 ± 0.2 kcal/mol


Reactions of CC(=O)CC(=O)C(=O)c1ccc(F)cc1
- CC(=O)C=C=O.O=Cc1ccc(F)cc1: activation energy 78.8 ± 2.3 kcal/mol; energy change +22.2 ± 1.1 kcal/mol


Reactions of CCC(=O)C(=O)Br
- CCC(=O)Br.[C-]#[O+]: activation energy 29.6 ± 0.5 kcal/mol; energy change -2.8 ± 0.5 kcal/mol
- C=C.O=CC(=O)Br: activation energy 65.3 ± 0.5 kcal/mol; energy change +34.9 ± 0.5 kcal/mol
- C/C=C(\O)C(=O)Br: activation energy 75.8 ± 0.5 kcal/mol; energy change +1.4 ± 0.5 kcal/mol


Reactions of COc1ccc(CC=C=O)cc1.P
- COc1ccc(C/C=C(\O)P)cc1: activation energy 37.1 ± 0.9 kcal/mol; energy change -17.7 ± 0.9 kcal/mol
- COc1ccc(CC(P)C=O)cc1: activation energy 42.7 ± 0.9 kcal/mol; energy change -25.7 ± 0.9 kcal/mol


Reactions of CC(=C=O)C#N.NN
- CC(C#N)C(=O)NN: activation energy 33.0 ± 0.6 kcal/mol; energy change -44.0 ± 0.6 kcal/mol
- CC(=C=O)C(=N)NN: activation energy 47.0 ± 0.6 kcal/mol; energy change -19.3 ± 0.6 kcal/mol


Reactions of Br.COc1ccc(CC=C=O)cc1
- COC1(Br)C=CC(CC=C=O)=CC1: activation energy 29.1 ± 0.9 kcal/mol; energy change +10.6 ± 1.0 kcal/mol


Reactions of NCC(S)=C=O
- C=C(S)C(N)=O: activation energy 39.8 ± 0.5 kcal/mol; energy change -23.9 ± 0.4 kcal/mol
- NCC1SC1=O: activation energy 46.1 ± 0.4 kcal/mol; energy change -2.9 ± 0.4 kcal/mol
- NCC([S-])=C=[OH+]: activation energy 60.0 ± 2.1 kcal/mol; energy change +48.3 ± 0.4 kcal/mol
- NCC(=S)C=O: activation energy 60.2 ± 2.0 kcal/mol; energy change -2.2 ± 0.4 kcal/mol
- O=C1NCC1S: activation energy 64.7 ± 0.4 kcal/mol; energy change -13.9 ± 0.4 kcal/mol
- C=N.O=C=CS: activation energy 66.5 ± 0.4 kcal/mol; energy change +24.0 ± 0.4 kcal/mol


Reactions of C[C@H]1[C@H](N)P1C.C[C@]12O[C@H]1C2=O
- C[C@H]1[C@H](NC(=O)[C@]2(C)CO2)P1C: activation energy 12.5 ± 0.8 kcal/mol; energy change -77.8 ± 0.8 kcal/mol
- C[C@H]1[C@H](NC(=O)[C@@H]2O[C@H]2C)P1C: activation energy 16.8 ± 0.8 kcal/mol; energy change -77.5 ± 0.8 kcal/mol